Isomers by computed energy, kJ/mol (gas phase, no zero-point energy; best shapes found; ±2 kJ/mol)

| isomer | energy |
|---|---|
| CC[C@H](C)[C@H](C)C=P | 0 |
| CCC(CC)CC=P | 5 |
| CC[C@@H]1C[C@H](P)[C@H]1C | 7 |